Calculated reactions, lowest barriers found (electronic energies, gas phase; relative to separate molecules; machine-learned potential, ±3 kJ/mol)

{
  "reactant": "CC#CCBr.CC(=O)O",
  "reactions_kj_mol": [
    {
      "product": "CC(=O)O/C(C)=C/CBr",
      "reaction_energy": -110,
      "barrier": 121,
      "type": "addition"
    },
    {
      "product": "C=C=C(CBr)OC(C)O",
      "reaction_energy": 56,
      "barrier": 257,
      "type": "addition"
    }
  ]
}